Calculated relative energies of isomers, kcal/mol (gas phase, electronic energies; best shapes found; ±0.6 kcal/mol)

C[C@@H]1CC[C@](C)(O)N1C < CC1COC(C)(C)N1C < C[C@@H]1COC[C@@H](C)N1C < C[C@@H]1COC[C@H](C)N1C < C=C(C)N(C)C(C)CO < [CH-]=C(C)[NH+](C)C(C)CO
0.0, 9.5, 15.2, 17.7, 22.7, 91.4